Loss of bromomethane: 4 computed examples (gas phase, no zero-point energy; products apart; closed-shell steps only; from a machine-learned potential, ±0.7 kcal/mol)

(barrier, reaction energy; kcal/mol)
CCCPC(Br)(OC)OC>>CBr.CCCPC(=O)OC  53.1  -12.5
C[SiH2]C(C)(Br)SC>>CBr.C[SiH2]C(C)=S  78.8  22.0
COC(C)(Br)OCC(=O)Cl>>CBr.CC(=O)OCC(=O)Cl  56.9  -11.9
OC1=NCCNC1(CCl)CBr>>CBr.OC1=C(CCl)NCC=N1  74.4  27.3